Lowest calculated barriers found (gas phase, electronic energies; products apart; closed-shell steps only; from a machine-learned potential)

From CC1(O)CS/C1=C\F

| product | barrier (kcal/mol) | reaction energy (kcal/mol) |
|---|---|---|
| C[C@@]1(O)CC(=S)[C@H]1F | 60.2 ± 2.1 | 2.1 ± 0.6 |
| CC1=CS/C1=C\F.O | 74.3 ± 0.6 | 18.2 ± 0.6 |
| CS/C(=C\F)C(C)=O | 80.2 ± 0.6 | -7.6 ± 0.6 |

From CCC=C=N/C(O)=C/O

| product | barrier (kcal/mol) | reaction energy (kcal/mol) |
|---|---|---|
| CCCC#N.O=C=CO | 35.2 ± 0.7 | 3.2 ± 0.6 |

From CC(CO)N=C=O

| product | barrier (kcal/mol) | reaction energy (kcal/mol) |
|---|---|---|
| CC1COC(O)=N1 | 54.0 ± 0.5 | 0.8 ± 0.5 |
| C=CCO.N#CO | 62.5 ± 0.5 | 46.5 ± 0.5 |
| CC1COC(=O)N1 | 66.0 ± 0.5 | -14.7 ± 0.5 |
| CC1CN1C(=O)O | 71.6 ± 0.5 | 8.1 ± 0.5 |
| C/C=N\C=O.C=O | 72.0 ± 0.5 | 38.4 ± 0.5 |
| C/C=N/C=O.C=O | 72.2 ± 0.5 | 36.9 ± 0.5 |
| C=CCO.N=C=O | 73.9 ± 0.5 | 21.8 ± 0.5 |
| CC(O)CN=C=O | 75.7 ± 0.5 | -0.5 ± 0.5 |